Computed reactions, easiest found (gas phase, no zero-point energy; products apart, ions in contact; closed-shell steps only; machine-learned potential)

From O=c1cc(O)so1
* O=C=CC(=O)OS, barrier 260 ± 2 kJ/mol, energy change 58 ± 2 kJ/mol
* O=C1CC(=O)SO1, barrier 269 ± 2 kJ/mol, energy change -31 ± 2 kJ/mol
* OC1=C=C(O)SO1, barrier 330 ± 2 kJ/mol, energy change 183 ± 2 kJ/mol

From C=C[C@H](Cl)C[C@](C)(N)SC
* CSC1(C)CC=CC[NH2+]1.[Cl-], barrier 173 ± 3 kJ/mol, energy change -28 ± 3 kJ/mol
* C=CC(Cl)CC(C)=N.CS, barrier 202 ± 3 kJ/mol, energy change 74 ± 3 kJ/mol
* C=C/C=C/C(C)(N)SC.Cl, barrier 226 ± 3 kJ/mol, energy change 68 ± 3 kJ/mol
* C=CC(Cl)CC(=C)SC.N, barrier 315 ± 3 kJ/mol, energy change 66 ± 3 kJ/mol
* C.C=CC(Cl)/C=C(\N)SC, barrier 431 ± 9 kJ/mol, energy change 77 ± 3 kJ/mol
* C.C=CC(Cl)CC(=N)SC, barrier 443 ± 3 kJ/mol, energy change 51 ± 3 kJ/mol
* CS[C@]1(N)CCC[C@H](Cl)C1, barrier 467 ± 3 kJ/mol, energy change -98 ± 3 kJ/mol

From C/C=C(/C=O)C1=C(C)C1
* C=C/C(C=O)=C1/CC1C, barrier 167 ± 2 kJ/mol, energy change -41 ± 2 kJ/mol
* C=C1C/C1=C(\C=O)CC, barrier 189 ± 2 kJ/mol, energy change -4 ± 2 kJ/mol
* C=CC(=C=C(C)C)C=O, barrier 196 ± 2 kJ/mol, energy change -70 ± 2 kJ/mol
* CC/C(C=O)=C1C=C\1C, barrier 258 ± 2 kJ/mol, energy change -2 ± 2 kJ/mol
* C=C/C(=C\O)C1=C(C)C1, barrier 278 ± 2 kJ/mol, energy change 32 ± 2 kJ/mol
* C=CC(=C)/C(C=O)=C\C, barrier 281 ± 2 kJ/mol, energy change -112 ± 2 kJ/mol

From CC(=O)OC(C)C[SiH3]
* C[C@H]1O[SiH2]C[C@@H](C)O1, barrier 184 ± 2 kJ/mol, energy change -89 ± 2 kJ/mol
* C=CC.CC(=O)O[SiH3], barrier 188 ± 3 kJ/mol, energy change -12 ± 2 kJ/mol
* C/C=C/[SiH3].CC(=O)O, barrier 192 ± 2 kJ/mol, energy change 67 ± 2 kJ/mol
* C/C=C\[SiH3].CC(=O)O, barrier 200 ± 2 kJ/mol, energy change 74 ± 2 kJ/mol
* C=CC[SiH3].CC(=O)O, barrier 211 ± 2 kJ/mol, energy change 75 ± 2 kJ/mol
* C=C(O)OC(C)C[SiH3], barrier 314 ± 2 kJ/mol, energy change 112 ± 2 kJ/mol
* C=C=O.CC(O)C[SiH3], barrier 323 ± 2 kJ/mol, energy change 172 ± 2 kJ/mol

From CC(CO)OC(=O)CBr
* C[C@H]1CO[C@@](O)(CBr)O1, barrier 180 ± 3 kJ/mol, energy change 16 ± 3 kJ/mol
* C=CCO.O=C(O)CBr, barrier 208 ± 3 kJ/mol, energy change 88 ± 3 kJ/mol
* C/C=C\O.O=C(O)CBr, barrier 217 ± 3 kJ/mol, energy change 64 ± 3 kJ/mol
* CC(O)COC(=O)CBr, barrier 249 ± 3 kJ/mol, energy change 8 ± 3 kJ/mol
* C=O.CCOC(=O)CBr, barrier 416 ± 3 kJ/mol, energy change 92 ± 3 kJ/mol

From C#CCCC(C)OC(=O)CN
* C#CCCC=C.NCC(=O)O, barrier 217 ± 3 kJ/mol, energy change 77 ± 3 kJ/mol

From CC(CCF)OC(=O)CCC(=O)O
* C=CCCF.O=C(O)CCC(=O)O, barrier 226 ± 4 kJ/mol, energy change 83 ± 4 kJ/mol
* CC(CCF)OC(=O)CC=C=O.O, barrier 339 ± 4 kJ/mol, energy change 167 ± 4 kJ/mol
* CCC(=O)OC(C)CCF.O=C=O, barrier 342 ± 4 kJ/mol, energy change -19 ± 4 kJ/mol
* CCC(=O)OC(=O)OC(C)CCF, barrier 407 ± 4 kJ/mol, energy change 40 ± 4 kJ/mol

From CC(=O)OCC(=O)OC(C)C
* C=CC.CC(=O)OCC(=O)O, barrier 214 ± 2 kJ/mol, energy change 82 ± 2 kJ/mol
* CC(=O)O/C=C(/O)OC(C)C, barrier 305 ± 2 kJ/mol, energy change 130 ± 2 kJ/mol
* C=C(O)OCC(=O)OC(C)C, barrier 324 ± 2 kJ/mol, energy change 120 ± 2 kJ/mol
* CC(=O)OC=C=O.CC(C)O, barrier 333 ± 2 kJ/mol, energy change 206 ± 2 kJ/mol

From CC(C[Si](C)(C)C)OC(=O)CF
* C=CC[Si](C)(C)C.O=C(O)CF, barrier 194 ± 4 kJ/mol, energy change 76 ± 4 kJ/mol
* CC(C[Si](C)(C)C)O/C(O)=C\F, barrier 307 ± 4 kJ/mol, energy change 125 ± 4 kJ/mol
* CC(O)C[Si](C)(C)C.O=C=CF, barrier 334 ± 4 kJ/mol, energy change 223 ± 4 kJ/mol
* C.C=[Si](C)CC(C)OC(=O)CF, barrier 395 ± 4 kJ/mol, energy change 216 ± 4 kJ/mol
* CC(C[Si](C)(C)C)OCF.[C-]#[O+], barrier 447 ± 4 kJ/mol, energy change 64 ± 4 kJ/mol

From CC(CC(F)(F)F)OC(=O)CC#N
* C=CCC(F)(F)F.N#CCC(=O)O, barrier 218 ± 4 kJ/mol, energy change 78 ± 4 kJ/mol
* C/C=C/C(F)(F)F.N#CCC(=O)O, barrier 282 ± 4 kJ/mol, energy change 77 ± 4 kJ/mol
* CC(CC(F)(F)F)O/C(O)=C/C#N, barrier 283 ± 4 kJ/mol, energy change 73 ± 4 kJ/mol
* CC(O)CC(F)(F)F.N#CC=C=O, barrier 300 ± 4 kJ/mol, energy change 154 ± 4 kJ/mol
* CC(C=C(F)F)OC(=O)CC#N.F, barrier 312 ± 4 kJ/mol, energy change 133 ± 4 kJ/mol
* CC(CC(F)(F)F)OC(=O)C=C=N, barrier 354 ± 4 kJ/mol, energy change 83 ± 4 kJ/mol

From CC(C)OC(=O)CCC(=O)O
* CC(C)OC1(O)CCC(=O)O1, barrier 187 ± 2 kJ/mol, energy change 53 ± 2 kJ/mol
* C=CC.O=C(O)CCC(=O)O, barrier 222 ± 2 kJ/mol, energy change 87 ± 2 kJ/mol
* CC(C)O/C(O)=C\CC(=O)O, barrier 311 ± 2 kJ/mol, energy change 123 ± 2 kJ/mol
* CC(C)O.O=C=CCC(=O)O, barrier 322 ± 2 kJ/mol, energy change 183 ± 2 kJ/mol
* CC(C)O/C(O)=C/CC(=O)O, barrier 326 ± 2 kJ/mol, energy change 114 ± 2 kJ/mol
* CCC(=O)OC(C)C.O=C=O, barrier 343 ± 2 kJ/mol, energy change -17 ± 2 kJ/mol
* CC(C)OC(=O)CC=C=O.O, barrier 362 ± 2 kJ/mol, energy change 169 ± 2 kJ/mol
* CCC(=O)OC(=O)OC(C)C, barrier 411 ± 2 kJ/mol, energy change 40 ± 2 kJ/mol

From CC(Cc1cccs1)OC(=O)CCN
* CC(Cc1cccs1)O/C(O)=C/CN, barrier 222 ± 4 kJ/mol, energy change 94 ± 4 kJ/mol
* C[C@H]1C[C@@H]2SC=C[C@H]2O/C(=C\CN)O1, barrier 311 ± 4 kJ/mol, energy change 187 ± 4 kJ/mol
* CC(/C=C1\CC=CS1)OC(=O)CCN, barrier 434 ± 4 kJ/mol, energy change 83 ± 4 kJ/mol